Computed reactions, easiest found (gas phase, no zero-point energy; relative to separate molecules; products apart, ions in contact; machine-learned potential)

From Br.C#CC/C=C/C=C
  C#CCC(Br)/C=C\C   Ea = 23 ± 1 kcal/mol   reaction energy -18 ± 1 kcal/mol  (addition)
  C#CCC(Br)/C=C/C   Ea = 28 ± 1 kcal/mol   reaction energy -19 ± 1 kcal/mol  (addition)
  C#CCC/C=C/CBr   Ea = 34 ± 1 kcal/mol   reaction energy -18 ± 1 kcal/mol  (addition)
  C#CC/C=C/CCBr   Ea = 39 ± 1 kcal/mol   reaction energy -17 ± 1 kcal/mol  (addition)
  C=C/C=C/CC(=C)Br   Ea = 52 ± 1 kcal/mol   reaction energy -33 ± 1 kcal/mol  (addition)


From Br.C=C/C=C/COC
  C/C=C\C(Br)COC   Ea = 18 ± 1 kcal/mol   reaction energy -18 ± 1 kcal/mol  (addition)
  COC/C=C/C(C)Br   Ea = 29 ± 1 kcal/mol   reaction energy -19 ± 1 kcal/mol  (addition)
  C/C=C/C(Br)COC   Ea = 30 ± 1 kcal/mol   reaction energy -20 ± 1 kcal/mol  (addition)
  C=CC(Br)CCOC   Ea = 30 ± 1 kcal/mol   reaction energy -19 ± 1 kcal/mol  (addition)
  C=CCC(Br)COC   Ea = 37 ± 1 kcal/mol   reaction energy -18 ± 1 kcal/mol  (addition)
  COC/C=C/CCBr   Ea = 39 ± 1 kcal/mol   reaction energy -17 ± 1 kcal/mol  (addition)


From Br.C#C/C=C/C=C
  C=C/C=C/C(=C)Br   Ea = 28 ± 2 kcal/mol   reaction energy -33 ± 1 kcal/mol  (addition)
  C=CCC=C=CBr   Ea = 38 ± 1 kcal/mol   reaction energy -12 ± 1 kcal/mol  (addition)


From Br.C=C/C=C/CO
  C/C=C\C(Br)CO   Ea = 20 ± 1 kcal/mol   reaction energy -20 ± 1 kcal/mol  (addition)
  C/C=C/C(Br)CO   Ea = 25 ± 1 kcal/mol   reaction energy -21 ± 1 kcal/mol  (addition)
  CC(Br)/C=C/CO   Ea = 30 ± 1 kcal/mol   reaction energy -19 ± 1 kcal/mol  (addition)
  C=CCC(Br)CO   Ea = 30 ± 1 kcal/mol   reaction energy -19 ± 1 kcal/mol  (addition)
  C=CC(Br)CCO   Ea = 33 ± 1 kcal/mol   reaction energy -18 ± 1 kcal/mol  (addition)
  OCC/C=C/CBr   Ea = 34 ± 1 kcal/mol   reaction energy -19 ± 1 kcal/mol  (addition)
  OC/C=C/CCBr   Ea = 40 ± 1 kcal/mol   reaction energy -17 ± 1 kcal/mol  (addition)


From Br.C=CC=C
  C/C=C\CBr   Ea = 22 ± 1 kcal/mol   reaction energy -18 ± 1 kcal/mol  (addition)
  C=CC(C)Br   Ea = 30 ± 1 kcal/mol   reaction energy -19 ± 1 kcal/mol  (addition)
  C/C=C/CBr   Ea = 32 ± 1 kcal/mol   reaction energy -20 ± 1 kcal/mol  (addition)
  C=CCCBr   Ea = 39 ± 1 kcal/mol   reaction energy -17 ± 1 kcal/mol  (addition)
  C=CC(=C)Br.[H][H]   Ea = 92 ± 1 kcal/mol   reaction energy 16 ± 1 kcal/mol


From Br.C=C/C=C/C(C)C
  C/C=C\C(Br)C(C)C   Ea = 19 ± 1 kcal/mol   reaction energy -19 ± 1 kcal/mol  (addition)
  CC(C)C/C=C\CBr   Ea = 23 ± 1 kcal/mol   reaction energy -16 ± 1 kcal/mol  (addition)
  C/C=C/C(Br)C(C)C   Ea = 26 ± 1 kcal/mol   reaction energy -20 ± 1 kcal/mol  (addition)
  CC(C)/C=C/C(C)Br   Ea = 27 ± 1 kcal/mol   reaction energy -19 ± 1 kcal/mol  (addition)
  C=CC(Br)CC(C)C   Ea = 31 ± 1 kcal/mol   reaction energy -17 ± 1 kcal/mol  (addition)
  CC(C)C/C=C/CBr   Ea = 33 ± 1 kcal/mol   reaction energy -17 ± 1 kcal/mol  (addition)
  CC(C)/C=C/CCBr   Ea = 39 ± 1 kcal/mol   reaction energy -17 ± 1 kcal/mol  (addition)


From C=C/C=C/C(N)=O.Cl
  C=CC(Cl)/C=C(/N)O   Ea = 13 ± 1 kcal/mol   reaction energy 9 ± 1 kcal/mol  (addition)
  C=C/C=C/C(N)(O)Cl   Ea = 14 ± 1 kcal/mol   reaction energy 8 ± 1 kcal/mol  (addition)
  C/C=C\C(Cl)C(N)=O   Ea = 28 ± 1 kcal/mol   reaction energy -12 ± 1 kcal/mol  (addition)
  C/C=C/C(Cl)C(N)=O   Ea = 35 ± 1 kcal/mol   reaction energy -13 ± 1 kcal/mol  (addition)
  CC(Cl)/C=C/C(N)=O   Ea = 38 ± 1 kcal/mol   reaction energy -16 ± 1 kcal/mol  (addition)


From C=C/C=C\CC=C.Cl
  C=CCC/C=C\CCl   Ea = 34 ± 1 kcal/mol   reaction energy -14 ± 1 kcal/mol  (addition)
  C=C/C=C\CC(C)Cl   Ea = 37 ± 1 kcal/mol   reaction energy -22 ± 1 kcal/mol  (addition)
  C=CCC/C=C/CCl   Ea = 41 ± 1 kcal/mol   reaction energy -15 ± 1 kcal/mol  (addition)
  C=C/C=C\CCCCl   Ea = 43 ± 1 kcal/mol   reaction energy -20 ± 1 kcal/mol  (addition)


From C=C/C=C/c1ccc(N)cc1.Cl
  C/C=C/C=C1C=CC(=[NH2+])C=C1.[Cl-]   Ea = 25 ± 1 kcal/mol   reaction energy 18 ± 1 kcal/mol  (hydrogen transfer between molecules)
  CC(Cl)/C=C/c1ccc(N)cc1   Ea = 28 ± 1 kcal/mol   reaction energy -16 ± 1 kcal/mol  (addition)
  C=CCC(Cl)c1ccc(N)cc1   Ea = 33 ± 1 kcal/mol   reaction energy -11 ± 1 kcal/mol  (addition)
  Nc1ccc(C/C=C\CCl)cc1   Ea = 34 ± 1 kcal/mol   reaction energy -10 ± 1 kcal/mol  (addition)
  C=CC(Cl)Cc1ccc(N)cc1   Ea = 41 ± 1 kcal/mol   reaction energy -11 ± 1 kcal/mol  (addition)
  C=C/C=C/[C@@H]1C=CC(N)=C[C@H]1Cl   Ea = 45 ± 1 kcal/mol   reaction energy 18 ± 1 kcal/mol  (addition)


From C=C/C=C/c1cccs1.Cl
  C/C=C\C(Cl)c1cccs1   Ea = 25 ± 1 kcal/mol   reaction energy -9 ± 1 kcal/mol  (addition)
  C/C=C/C=C1\C=CC=[S+]1.[Cl-]   Ea = 29 ± 1 kcal/mol   reaction energy 25 ± 1 kcal/mol  (hydrogen transfer between molecules)
  C=CC(Cl)/C=C1\CC=CS1   Ea = 30 ± 1 kcal/mol   reaction energy 9 ± 1 kcal/mol  (addition)
  C=C/C=C/C1(Cl)C=CCS1   Ea = 32 ± 1 kcal/mol   reaction energy 9 ± 1 kcal/mol  (addition)
  C=CC/C=C1/SC=CC1Cl   Ea = 33 ± 1 kcal/mol   reaction energy 9 ± 1 kcal/mol  (addition)
  ClC/C=C/Cc1cccs1   Ea = 47 ± 1 kcal/mol   reaction energy -10 ± 1 kcal/mol  (addition)


From C=C/C=C\CC(=O)O.Cl
  CC(Cl)/C=C\CC(=O)O   Ea = 30 ± 1 kcal/mol   reaction energy -16 ± 1 kcal/mol  (addition)
  O=C(O)CC/C=C\CCl   Ea = 34 ± 1 kcal/mol   reaction energy -16 ± 1 kcal/mol  (addition)
  C=CC(Cl)CCC(=O)O   Ea = 38 ± 1 kcal/mol   reaction energy -18 ± 1 kcal/mol  (addition)
  C/C=C/C(Cl)CC(=O)O   Ea = 38 ± 1 kcal/mol   reaction energy -18 ± 1 kcal/mol  (addition)
  C=CCC(Cl)CC(=O)O   Ea = 41 ± 1 kcal/mol   reaction energy -17 ± 1 kcal/mol  (addition)
  O=C(O)C/C=C\CCCl   Ea = 44 ± 1 kcal/mol   reaction energy -15 ± 1 kcal/mol  (addition)


From C=C/C=C/c1ccc(OC)cc1.Cl
  C/C=C\C(Cl)c1ccc(OC)cc1   Ea = 23 ± 1 kcal/mol   reaction energy -11 ± 1 kcal/mol  (addition)